Calculated relative energies of isomers, kcal/mol (electronic energies, gas phase; best shapes found)

| isomer | energy |
|---|---|
| CCC(C)c1cccs1 | 0.0 |
| C[C@H]1CC[C@@]12C=CCS2 | 23.7 ± 0.6 |
| CCC(C)=C=C/C=C\S | 47.0 ± 0.6 |
| C=C=CC(=S)C(C)CC | 47.2 ± 0.6 |

---

| isomer | energy |
|---|---|
| C#CC(C)CC | 0.0 |
| C=C1CC1CC | 5.7 ± 0.2 |
| CCC1(C)C=C1 | 20.3 ± 0.2 |

---

| isomer | energy |
|---|---|
| S=C1C=CCN=C1 | 0.0 |
| SC1=C=CCN=C1 | 49.7 ± 0.5 |
| SC1=CNCC#C1 | 67.3 ± 0.5 |

---

| isomer | energy |
|---|---|
| CCC(C)S(C)(=O)=O | 0.0 |
| C=S(=O)(O)C(C)CC | 45.9 ± 0.6 |
| CCC(C)=S(C)(=O)O | 50.8 ± 0.6 |
| CC=S(C)(=O)OCC | 57.0 ± 0.6 |
| CCC=S(C)(=O)OC | 59.6 ± 0.6 |

---

| isomer | energy |
|---|---|
| CS(=O)CC(=O)S | 0.0 |
| CS(=O)CC(O)=S | 0.8 ± 0.5 |
| C[S+](O)/C=C(\[O-])S | 13.9 ± 0.5 |
| C[S+](O)/C=C(/[O-])S | 18.7 ± 0.5 |
| [CH2-][S+](O)CC(=O)S | 30.5 ± 0.5 |

---

| isomer | energy |
|---|---|
| C[C@H]1C(N(C)C)=CC[C@H]1C | 0.0 |
| C=C1[C@H](C)CC[C@H]1N(C)C | 6.7 ± 0.7 |
| C=CC(/C(C)=C/C)N(C)C | 22.6 ± 0.7 |

---

| isomer | energy |
|---|---|
| CSC1(C=O)CCCN1 | 0.0 |
| C=NC(C=O)(CC)SC | 16.4 ± 0.6 |
| CS[C@]12C[C@H](CN1)[C@@H]2O | 18.4 ± 0.6 |

---

| isomer | energy |
|---|---|
| CC1=NCCCC1(S)C#N | 0.0 |
| CC1=NCCCC12SC2=N | 11.9 ± 0.7 |
| C/C=N/CCCC(=S)C#N | 18.1 ± 0.7 |
| CCC/N=C(/C)C(=S)C#N | 21.4 ± 0.7 |
| C=C=NCCCC(S)C#N | 29.6 ± 0.7 |
| C=CC/N=C(/C)C(S)=C=N | 44.3 ± 0.7 |
| C=C=NCCCC(S)=C=N | 50.2 ± 0.7 |

---

| isomer | energy |
|---|---|
| CC(C)/C=C/C#N | 0.0 |
| CC(C)=CC#CN | 33.3 ± 0.5 |
| CC(C)C=C=C=N | 39.2 ± 0.5 |

---

| isomer | energy |
|---|---|
| C=C(O[SiH3])/C(C)=N/O | 0.0 |
| C/C(CC=O)=[N+](/[O-])[SiH3] | 19.6 ± 0.6 |
| CC1(N(O)[SiH3])CC1=O | 44.3 ± 0.6 |
| C[C@]12C[C@@]1(O)ON2[SiH3] | 50.3 ± 0.6 |